Easiest reactions found, calculated (gas phase, no zero-point energy; machine-learned potential, ±0.7 kcal/mol)

Reactant: CCC#C/N=C(\CC)OC
Product: CCC#CN(C)C(=O)CC
Barrier: 54.0 kcal/mol
Reaction energy: -13.5 kcal/mol

Reactant: CCC#C/N=C(\CC)OC
Product: CCC#CNC1(OC)CC1
Barrier: 100.1 kcal/mol
Reaction energy: 27.8 kcal/mol